Computed reactions, easiest found (electronic energies, gas phase; products apart; ±0.6 kcal/mol)

From C#C/C=N/COC(C)=O

| product | reaction energy (kcal/mol) | barrier (kcal/mol) |
|---|---|---|
| C#CC(N=C)OC(C)=O | +6 | 38 |
| C#CC1NCOC(=C)O1 | +23 | 60 |
| C#C/C=N/CO.C=C=O | +39 | 76 |
| C=C=C/N=C/OC(C)=O | -4 | 84 |
| CC1(O)C=C=C=NCO1 | +37 | 101 |